Loss of formaldehyde: 10 computed examples (gas phase, electronic energies; products apart; closed-shell steps only)

(barrier, reaction energy; kJ/mol)
CC(C)(C)CC(=O)CCO → C=O.CC(=O)CC(C)(C)C: 401 ± 2, 86 ± 2
NCC(=O)CCO → C=O.CC(=O)CN: 395 ± 2, 85 ± 2
CCC1=CCN1OC → C=O.CCC1=NCC1: 131 ± 2, -116 ± 2
O=C(CF)CCO → C=C(O)CF.C=O: 170 ± 2, 130 ± 2
CN(C)CC(=O)CCO → C=O.CC(=O)CN(C)C: 398 ± 3, 86 ± 3
CC1(C=O)CCCC1 → C=C1CCCC1.C=O: 332 ± 2, 134 ± 1
CC#CC(C)/C(Cl)=C\CCO → C=C[C@H](Cl)[C@@H](C)C#CC.C=O: 213 ± 3, 87 ± 3
C[C@@H](C=O)[C@H](C)CCl → C/C=C(/C)CCl.C=O: 306 ± 2, 126 ± 2
C[Si](C)(C)CC(=O)CCO → C=C(O)C[Si](C)(C)C.C=O: 178 ± 3, 143 ± 3
C=CC=C=C(F)OC → C=CCC#CF.C=O: 266 ± 2, 137 ± 2